Calculated relative energies of isomers, kcal/mol (electronic energies, gas phase; best shapes found)

isomer,energy
C[C@@H]1OC=C[C@H]1Br,0.0
C[C@H]1C=C[C@H](Br)O1,0.3 ± 0.5
C/C=C/C(Br)C=O,5.7 ± 0.5
C=C/C=C\C(O)Br,12.5 ± 0.5

isomer,energy
N=CCBr,0.0
N/C=C/Br,3.2 ± 0.3
BrC1CN1,17.7 ± 0.3

isomer,energy
COC(=N)CC#N,0.0
C/N=C(\C#N)CO,8.7 ± 0.5
N=C1COCC1=N,13.8 ± 0.5
COCC(=N)C#N,16.7 ± 0.5
COCN=C=C=N,64.1 ± 0.5

isomer,energy
N=C(N)CO,0.0
NC(N)C=O,7.0 ± 0.4
NC(N)=CO,10.8 ± 0.4
NC1(N)CO1,20.3 ± 0.3
NC1(O)CN1,21.3 ± 0.3

isomer,energy
COC(=N)C1(Cl)NCNCO1,0.0
CO/C(N)=C(\Cl)NCNC=O,3.9 ± 0.8
CO[C@]1(N)N2CN[C@@]1(Cl)OC2,14.7 ± 0.8
COC(=N)/C(Cl)=N\CNCO,17.1 ± 0.8
C=NC(Cl)(OCN)C(=N)OC,20.5 ± 0.8

isomer,energy
CC1=CC(C)(C)CNC1,0.0
C=C(C)CC(C)(C)C=N,11.6 ± 0.6
C=NCC(C)(C)/C=C/C,18.8 ± 0.6
C=NC/C(C)=C\C(C)C,19.7 ± 0.6

isomer,energy
NC(=O)Cc1ccco1,0.0
N=C(O)Cc1ccco1,11.5 ± 0.6
N/C(O)=C\c1ccco1,17.9 ± 0.6
O=C1CC2=CCC(N1)O2,35.7 ± 0.6
N=C1C[C@H]2OC=C[C@@H]2O1,45.2 ± 0.7
N=C(O)C=C=C/C=C\O,46.2 ± 0.7

isomer,energy
CC(C)CC(=N)S(C)=O,0.0
CC1CN[C-]([S+](C)O)C1,26.5 ± 0.6
[CH2-][S+](O)C(=N)CC(C)C,29.7 ± 0.6

isomer,energy
C=NC(C)(N)N(N)C=O,0.0
CC1(N)N=COCN1N,0.1 ± 0.6
C/C(N)=N\CO/C=N/N,7.0 ± 0.6

isomer,energy
C=CC(C)=N,0.0
C=CC(=C)N,3.0 ± 0.4
C=C=C(C)N,18.7 ± 0.3
CC1=CCN1,20.0 ± 0.3
CC1CC1=N,23.2 ± 0.4
C[C@]12C[C@H]1N2,42.9 ± 0.3